Computed reactions, easiest found (gas phase, no zero-point energy; reactants and products apart; closed-shell steps only; from a machine-learned potential)

product, barrier, reaction energy (kcal/mol)

C/C(Cl)=C/N(C=O)CN
C/C(Cl)=C/N=C/O.C=N	38.1 ± 0.6	30.1 ± 0.6
C/C(Cl)=C/N=C/OCN	50.0 ± 0.6	11.4 ± 0.6
C=N.CC(Cl)/C=N/C=O	53.6 ± 0.6	29.2 ± 0.6
C=N.CC(Cl)/C=N\C=O	60.7 ± 0.6	30.4 ± 0.6
CC(Cl)(C=O)/C=N/CN	67.9 ± 0.7	10.9 ± 0.6
C=C=CN(C=O)CN.Cl	74.5 ± 0.6	31.3 ± 0.6

CC[SiH2]C1C=CNC1
C1=CCN=C1.CC[SiH3]	60.9 ± 0.6	19.0 ± 0.6
CC[SiH2]C1[CH-][NH+]=CC1	62.1 ± 0.6	31.4 ± 0.6
CC[SiH2]C1C[C]NC1	62.3 ± 0.6	26.8 ± 0.6
CC[Si@H]1[C@@H]2CNC[C@@H]21	64.0 ± 0.6	12.4 ± 0.6
CC[SiH2][C@@H]1C[C@H]1C=N	71.1 ± 2.1	10.7 ± 0.6

CC(O)NS.Oc1ccco1
CC(O)[NH2+][S-].Oc1ccco1	13.1 ± 0.8	8.1 ± 0.8
C[C@@H](O)N(S)[C@@H]1C=C(O)OC1	54.8 ± 0.8	-5.3 ± 0.8
C[C@@](O)(NS)[C@H]1C=C[C@H](O)O1	68.2 ± 0.8	-10.9 ± 0.8

C[C@@H]1C=C[C@@H](F)[C@@]1(C)C=O
CC1=CC=CC1(C)C=O.F	56.5 ± 0.7	5.0 ± 0.7
C=O.CC1=C(C)C(F)C=C1	63.6 ± 0.8	27.7 ± 0.7
CC1=C[C@H]2[C@@H](O)[C@]1(C)[C@@H]2F	64.9 ± 0.7	22.0 ± 0.7
CC1=C[C@H]2OC[C@]1(C)[C@@H]2F	67.0 ± 0.7	5.9 ± 0.7
C[C@@H]1[C@H]2C[C@@H](F)[C@]1(C=O)C2	78.2 ± 2.1	10.3 ± 0.7
C[C@@H]1[C@H](C)C=C[C@H]1F.[C-]#[O+]	78.8 ± 0.7	0.3 ± 0.7

BC1=CCC1CC(=C)C=C
B[C@@]12CC=C3C[C@@H]1C[C@@H]2C3	29.2 ± 0.7	16.3 ± 0.7
B/C(C=C)=C\CC(=C)C=C	31.7 ± 0.7	-6.9 ± 0.7
B[C@@]12C=C[C@@H]1C[C@@]2(C)C=C	42.5 ± 0.7	12.3 ± 0.7

C=CCCN(C)PC
C=CC.C=[N+](C)[P-]C	68.8 ± 0.6	34.2 ± 0.6
CN1CCCCP1C	81.4 ± 0.7	-26.0 ± 0.6

C=CC(OO)N(C)C=O
C/N=C/OC/C=C/OO	53.3 ± 0.6	19.9 ± 0.6
C/C=C\OO.C=NC=O	57.1 ± 0.6	32.2 ± 0.6
C/N=C\O.C=C=COO	72.3 ± 0.7	53.4 ± 0.6
CN(C=O)C1CCOO1	74.0 ± 0.7	-12.5 ± 0.6

CC(=N)[C@@]1(O)N[C@H]1N
CC(=N)C(N)(O)C=N	40.0 ± 0.6	-14.6 ± 0.6
CC(=N)C(=O)C(N)N	59.4 ± 0.6	-17.6 ± 0.6

CC(=S)OCN.OC(P)=C=CS
CC(S)(OCN)/C(C=S)=C(/O)P	20.0 ± 0.8	-18.4 ± 0.8
CC(OCN)S/C(C=S)=C(\O)P	22.4 ± 0.9	-29.9 ± 0.8
CC(OCN)S/C(C=S)=C(/O)P	29.0 ± 2.2	-31.9 ± 0.8
C=C(OCN)S/C(=C/S)C(O)P	35.2 ± 0.8	-15.3 ± 0.8
CC(=S)OCN.O=C(P)/C=C\S	48.4 ± 0.9	-24.8 ± 0.8
CC(S)(OCN)PC(O)=C=CS	60.2 ± 0.8	-4.2 ± 0.8

B[C@@]1([SiH3])NC[C@H]1C
CC1[BH2-]C([SiH3])=[NH+]C1	14.8 ± 0.5	-22.0 ± 0.5

CCC#COC#CN
CCC#CO[C]C=N	76.4 ± 0.6	20.2 ± 0.6

C=C=NC(=N)SC
CC#N.CSC#N	26.5 ± 0.5	-16.9 ± 0.5
C=C=N.CSC#N	60.8 ± 0.5	11.0 ± 0.5